Easiest reactions found, calculated (electronic energies, gas phase; reactants and products apart; closed-shell steps only)

**NO.O=C(O)CC1CCC1**

| product | barrier (kJ/mol) | reaction energy (kJ/mol) | kind |
|---|---|---|---|
| ONC(O)(O)CC1CCC1 | 152 ± 3 | 1 ± 3 | addition |
| O.O=C(CC1CCC1)NO | 157 ± 3 | -7 ± 3 |  |
| NOC(O)(O)CC1CCC1 | 178 ± 3 | -2 ± 3 | addition |
| CC1CCC1.NOC(=O)O | 339 ± 3 | -7 ± 3 |  |

* * *

**CC1(N[SiH3])CCOC1**

| product | barrier (kJ/mol) | reaction energy (kJ/mol) | kind |
|---|---|---|---|
| C=C1CCOC1.N[SiH3] | 327 ± 3 | 79 ± 2 |  |
| CC1=COCC1.N[SiH3] | 332 ± 2 | 56 ± 2 |  |
| C.[SiH3]/N=C1\CCOC1 | 365 ± 9 | 74 ± 2 | loss of methane |
| CCOC/C(C)=N/[SiH3] | 387 ± 2 | 55 ± 2 |  |
| COCC/C(C)=N/[SiH3] | 396 ± 2 | 62 ± 2 |  |
| CCOC/C(C)=N\[SiH3] | 398 ± 2 | 52 ± 2 |  |

* * *

**C#N.O=C(O)COC(F)(F)F**

| product | barrier (kJ/mol) | reaction energy (kJ/mol) | kind |
|---|---|---|---|
| N=COC(=O)COC(F)(F)F | 96 ± 3 | -12 ± 3 | addition |
| N=CO/C(O)=C/OC(F)(F)F | 193 ± 3 | 70 ± 3 | addition |
| [C-]#[N+]C(O)(O)COC(F)(F)F | 213 ± 3 | 70 ± 3 | addition |
| N#CC(=O)COC(F)(F)F.O | 261 ± 3 | 57 ± 3 |  |

* * *

**COC(F)CCN**

| product | barrier (kJ/mol) | reaction energy (kJ/mol) | kind |
|---|---|---|---|
| CO/C=C\CN.F | 226 ± 2 | 91 ± 2 | loss of hydrogen fluoride |
| C=CC(F)OC.N | 266 ± 2 | 73 ± 2 | loss of ammonia |
| CNCCC(O)F | 325 ± 2 | -32 ± 2 |  |
| C.C=CN.O=CF | 363 ± 2 | 64 ± 2 |  |
| C=N.COC(C)F | 450 ± 2 | 88 ± 2 |  |

* * *

**CC#C[C@@]1(F)C[C@H](C)[C@@]1(F)P**

| product | barrier (kJ/mol) | reaction energy (kJ/mol) | kind |
|---|---|---|---|
| CC=C=C(F)CC(C)C(F)=P | 155 ± 3 | -7 ± 3 |  |
| CC#CC(F)(CCC)C(F)=P | 332 ± 3 | 0 ± 3 |  |

* * *

**CC(=S)C12O[S+]1[C-]2O.FC1(Cl)C=C1**

| product | barrier (kJ/mol) | reaction energy (kJ/mol) | kind |
|---|---|---|---|
| CC(=S)[C@@]1([C@H]2C[C@@]2(F)Cl)OSC1=O | 104 ± 4 | -209 ± 4 |  |
| C=C(S[C@@H]1C[C@]1(F)Cl)[C@@]12O[S+]1[C-]2O | 120 ± 4 | -99 ± 4 | addition |

* * *

**C=CO.O=C(O)Cc1ccco1**

| product | barrier (kJ/mol) | reaction energy (kJ/mol) | kind |
|---|---|---|---|
| O=C(O)C[C@@]12C=C[C@@H](C[C@@H]1O)O2 | 123 ± 2 | -51 ± 2 | [4+2] cycloaddition |
| O=CCC1C=C(CC(=O)O)OC1 | 148 ± 2 | -64 ± 2 | addition |
| CC(O)O/C(O)=C\c1ccco1 | 157 ± 2 | 1 ± 2 | addition |
| O=CC[C@@H]1C=CO[C@H]1CC(=O)O | 165 ± 2 | -59 ± 2 | addition |
| O=C(Cc1ccco1)OCCO | 195 ± 2 | -51 ± 2 | addition |
| C=COC1CC=C(CC(=O)O)O1 | 226 ± 2 | -21 ± 2 | addition |

* * *

**C/C(Cl)=C\OCO**

| product | barrier (kJ/mol) | reaction energy (kJ/mol) | kind |
|---|---|---|---|
| C=O.CC(Cl)C=O | 157 ± 2 | 30 ± 2 | loss of formaldehyde |
| C/C(Cl)=C\O.C=O | 207 ± 2 | 64 ± 2 | loss of formaldehyde |